Calculated start, saddle point and product (gas phase, no zero-point energy; ±0.016 eV)

C=C(O)C(=O)C(C)C → CC(C)C1(O)CC1=O

Start (Å)
C 0.72 2.28 0.42
C 1.41 1.17 0.09
O 2.73 1.21 -0.19
C 0.82 -0.19 -0.02
O 1.58 -1.09 -0.34
C -0.65 -0.44 0.19
C -0.89 -1.83 0.77
C -1.37 -0.27 -1.15
H -0.33 2.22 0.64
H 1.22 3.23 0.48
H 2.96 0.29 -0.40
H -1.04 0.31 0.89
H -0.39 -1.95 1.73
H -1.95 -2.00 0.90
H -0.50 -2.59 0.09
H -1.21 0.73 -1.57
H -2.44 -0.41 -1.02
H -1.01 -1.01 -1.86

Saddle point (Å), 1.79 eV above the start
C 0.75 2.09 0.16
C 1.60 1.07 0.68
O 2.81 1.00 0.86
C 0.76 0.15 -0.04
O 1.39 -0.59 -0.97
C -0.65 -0.29 0.23
C -0.62 -1.70 0.81
C -1.51 -0.23 -1.03
H -0.29 2.17 0.43
H 1.20 2.91 -0.39
H 2.34 -0.44 -0.84
H -1.07 0.38 0.98
H 0.00 -1.75 1.70
H -1.63 -2.01 1.07
H -0.22 -2.40 0.08
H -1.57 0.78 -1.43
H -2.52 -0.58 -0.82
H -1.09 -0.87 -1.81

Product (Å), 1.49 eV from the start
C 0.73 1.95 -0.17
C 1.52 1.15 0.78
O 2.33 1.12 1.66
C 0.68 0.40 -0.18
O 1.32 -0.18 -1.28
C -0.59 -0.27 0.28
C -0.31 -1.69 0.75
C -1.64 -0.24 -0.82
H -0.16 2.47 0.17
H 1.27 2.43 -0.97
H 1.88 -0.90 -0.97
H -0.96 0.31 1.14
H 0.44 -1.71 1.55
H -1.22 -2.16 1.12
H 0.06 -2.30 -0.08
H -1.86 0.78 -1.13
H -2.57 -0.70 -0.49
H -1.28 -0.79 -1.69

Bond lengths, start to saddle to product (Å; atoms in order): O3-H11 0.97, 2.28, 3.34; C1-C4 2.51, 1.95, 1.56; O5-H11 1.96, 0.97, 0.96


COCC(N)N → COCC=N.N (loss of ammonia)

Start (Å)
C 0.42 -1.35 2.09
O 0.50 -1.02 0.72
C -0.43 -0.01 0.38
C -0.30 0.29 -1.10
N -1.23 1.34 -1.43
N 1.09 0.67 -1.36
H 1.16 -2.12 2.28
H 0.64 -0.48 2.71
H -0.57 -1.72 2.35
H -1.45 -0.33 0.59
H -0.22 0.90 0.95
H -0.61 -0.61 -1.65
H -0.86 2.22 -1.10
H -1.34 1.42 -2.43
H 1.71 -0.03 -0.96
H 1.26 0.69 -2.36

Saddle point (Å), 2.42 eV above the start
C 0.47 -1.46 1.97
O 0.49 -1.00 0.63
C -0.56 -0.09 0.37
C -0.52 0.34 -1.07
N -1.22 1.56 -1.27
N 0.93 0.86 -1.33
H 1.30 -2.14 2.10
H 0.56 -0.62 2.67
H -0.46 -1.99 2.18
H -1.53 -0.54 0.58
H -0.46 0.81 1.00
H -0.72 -0.50 -1.74
H 0.29 1.85 -1.36
H -1.66 1.56 -2.19
H 1.62 0.62 -0.62
H 1.27 0.61 -2.25

Product (Å), 0.54 eV from the start
C 0.49 -0.75 2.04
O 0.23 -0.23 0.75
C -1.15 -0.08 0.52
C -1.36 0.47 -0.85
N -2.25 1.35 -1.05
N 1.87 0.10 -1.94
H 1.56 -0.85 2.14
H 0.11 -0.08 2.81
H 0.02 -1.74 2.16
H -1.65 -1.05 0.61
H -1.60 0.60 1.26
H -0.70 0.07 -1.63
H 2.23 1.05 -1.95
H -2.29 1.60 -2.04
H 1.61 -0.10 -0.98
H 2.65 -0.50 -2.18

Changing bonds at start, saddle and product (Å; atoms numbered as listed): C4-N6 1.46, 1.56, 3.43; N5-H13 1.01, 1.54, 4.58; N6-H13 2.50, 1.18, 1.01